Nc1ccc(C=O)cc1 with 5 partners: lowest computed barriers found (gas phase, electronic energies; relative to separate molecules; from a machine-learned potential, ±0.8 kcal/mol)

- 2-methoxybutadiene → COC1=CCOC(c2ccc(N)cc2)C1 (barrier 26.3 kcal/mol, reaction energy -15.5 kcal/mol)
- phosphaethene → NC1=C[C@H]2PC[C@@H]1C=C2C=O (barrier 19.1 kcal/mol, reaction energy -8.2 kcal/mol)
- cyclopentadiene → NC1=C[C@H]2[C@@H]3C=C[C@@H](C3)[C@@]2(C=O)C=C1 (barrier 29.3 kcal/mol, reaction energy 9.7 kcal/mol)
- hydroxylamine → NOC(O)c1ccc(N)cc1 (barrier 36.4 kcal/mol, reaction energy -8.9 kcal/mol)
- vinyl alcohol → NC1=C[C@H]2C[C@@H](O)[C@@H]1C=C2C=O (barrier 35.9 kcal/mol, reaction energy 1.2 kcal/mol)